Computed barriers and reaction energies (gas phase, electronic energies; relative to separate molecules; products apart, ions in contact)

CC/C=C/[CH:1]=[O:2].[N+](=[NH:3])=[N-:4]>>CC/C=C/[CH:1]([OH:2])[N:4]=[N+]=[N-:3]
broken N3–H5; formed C1–N4, O2–H5
energy change -7.9 ± 0.6 kcal/mol   barrier 19.8 ± 0.7 kcal/mol

CC/[CH:1]=[CH:2]/C=O.[N+](=[NH:3])=[N-:4]>>CC[C@H:1]1[C@H:2](C=O)[NH:3]N=[N:4]1
formed C1–N4, C2–N3
energy change -21.1 ± 0.6 kcal/mol   barrier 21.5 ± 0.6 kcal/mol

CC/[CH:1]=[CH:2]/C=O.[N+](=[NH:3])=[N-:4]>>CC[CH:1]([CH2:2]C=O)[N:4]=[N+]=[N-:3]
broken N3–H5; formed C1–N4, C2–H5
energy change -15.4 ± 0.6 kcal/mol   barrier 27.3 ± 0.7 kcal/mol

CC/[CH:1]=[CH:2]/C=O.[N+](=[NH:3])=[N-:4]>>CC[CH2:1][CH:2](C=O)[N:4]=[N+]=[N-:3]
broken N3–H5; formed C1–H5, C2–N4
energy change -12.9 ± 0.6 kcal/mol   barrier 30.2 ± 0.6 kcal/mol

CC/[CH:1]=[CH:2]/C=O.[N-]=[N+:4]=[NH:3]>>CC[C@@H:1]1[C@@H:2](C=O)[NH:3]1.N#[N:4]
broken N3–N4; formed C1–N3, C2–N3
energy change -54.2 ± 0.6 kcal/mol   barrier 38.0 ± 0.6 kcal/mol

CN(C)/C=C/C=[O:1].[BrH:2]>>C[N+](C)=C/C=C\[OH:1].[Br-:2]
broken Br2–H3; formed O1–H3
energy change -12.0 ± 0.6 kcal/mol   barrier -7.4 ± 0.6 kcal/mol

CN(C)/C=C/[CH:1]=[O:2].[BrH:3]>>CN(C)/C=C/[CH:1]([OH:2])[Br:3]
broken Br3–H4; formed C1–Br3, O2–H4
energy change -4.8 ± 0.6 kcal/mol   barrier 2.9 ± 0.6 kcal/mol

CN(C)/[CH:1]=[CH:2]/C=O.[BrH:3]>>CN(C)[CH2:1][CH:2](C=O)[Br:3]
broken Br3–H4; formed C1–H4, C2–Br3
energy change -6.1 ± 0.6 kcal/mol   barrier 47.0 ± 0.6 kcal/mol

C(=C\[CH:1]=[O:2])/c1cccs1.[BrH:3]>>C(=C\[CH:1]([OH:2])[Br:3])/c1cccs1
broken Br3–H4; formed C1–Br3, O2–H4
energy change -7.4 ± 0.7 kcal/mol   barrier 16.2 ± 0.7 kcal/mol

O=C/C=C/c1c[cH:1][cH:2]s1.[BrH:3]>>O=C/C=C/C1=C[CH:1]([Br:3])[CH2:2]S1
broken Br3–H4; formed C1–Br3, C2–H4
energy change -1.0 ± 0.7 kcal/mol   barrier 31.4 ± 0.7 kcal/mol

O=C/C=C/c1c[cH:1][cH:2]s1.[BrH:3]>>O=C/C=C/C1=C[CH2:1][CH:2]([Br:3])S1
broken Br3–H4; formed C1–H4, C2–Br3
energy change +0.7 ± 0.7 kcal/mol   barrier 36.4 ± 0.7 kcal/mol

O=C/C=C/[c:1]1scc[cH:2]1.[BrH:3]>>O=C/C=C/[C@@H:1]1SC=C[C@H:2]1[Br:3]
broken Br3–H4; formed C1–H4, C2–Br3
energy change +5.3 ± 0.7 kcal/mol   barrier 38.7 ± 0.7 kcal/mol

O=C/[CH:1]=C/c1scc[cH:2]1.[BrH:3]>>O=C[CH:1](/C=C1\SC=C[CH2:2]1)[Br:3]
broken Br3–H4; formed C1–Br3, C2–H4
energy change +6.4 ± 0.7 kcal/mol   barrier 38.7 ± 0.7 kcal/mol

O=C/[CH:2]=[CH:1]/c1cccs1.[BrH:3]>>O=C[CH:2]([CH2:1]c1cccs1)[Br:3]
broken Br3–H4; formed C1–H4, C2–Br3
energy change -12.0 ± 0.7 kcal/mol   barrier 43.0 ± 0.7 kcal/mol

FC(F)(F)/[CH:1]=C/C=[O:2].[BrH:3]>>FC(F)(F)[CH:1](/C=C\[OH:2])[Br:3]
broken Br3–H4; formed C1–Br3, O2–H4
energy change -11.1 ± 0.7 kcal/mol   barrier 12.9 ± 0.6 kcal/mol

FC(F)(F)/C=C/[CH:1]=[O:2].[BrH:3]>>FC(F)(F)/C=C/[CH:1]([OH:2])[Br:3]
broken Br3–H4; formed C1–Br3, O2–H4
energy change -11.2 ± 0.6 kcal/mol   barrier 18.7 ± 0.6 kcal/mol

FC(F)(F)/[CH:1]=[CH:2]/[CH:3]=[O:4].[BrH:5]>>FC(F)(F)[C@@H:1]1[C@@H:2]([Br:5])[C@H:3]1[OH:4]
broken Br5–H6; formed C1–C3, C2–Br5, O4–H6
energy change -0.4 ± 0.7 kcal/mol   barrier 32.5 ± 0.7 kcal/mol

FC(F)(F)/[CH:1]=C/C=[O:2].[BrH:3]>>FC(F)(F)[CH2:1]/C=C\[O:2][Br:3]
broken Br3–H4; formed C1–H4, O2–Br3
energy change +21.2 ± 0.7 kcal/mol   barrier 39.7 ± 2.1 kcal/mol

O=C/[CH:2]=[CH:1]/C(F)(F)F.[BrH:3]>>O=C[CH:2]([CH2:1]C(F)(F)F)[Br:3]
broken Br3–H4; formed C1–H4, C2–Br3
energy change -19.8 ± 0.6 kcal/mol   barrier 41.3 ± 0.7 kcal/mol

O=C/[CH:2]=[CH:1]/C(F)(F)F.[BrH:3]>>O=C[CH2:2][CH:1](C(F)(F)F)[Br:3]
broken Br3–H4; formed C1–Br3, C2–H4
energy change -18.1 ± 0.7 kcal/mol   barrier 44.5 ± 0.6 kcal/mol

O=C/[CH:2]=[CH:1]/c1ccco1.[BrH:3]>>O=C[CH2:2][CH:1](c1ccco1)[Br:3]
broken Br3–H4; formed C1–Br3, C2–H4
energy change -12.1 ± 0.7 kcal/mol   barrier 29.4 ± 0.8 kcal/mol

O=C/C=C/[c:1]1cc[cH:2]o1.[BrH:3]>>O=C/C=C/[C@@H:1]1C=C[C@@H:2]([Br:3])O1
broken Br3–H4; formed C1–H4, C2–Br3
energy change +4.7 ± 0.7 kcal/mol   barrier 30.5 ± 0.7 kcal/mol

O=C/C=C/c1c[cH:1][cH:2]o1.[BrH:3]>>O=C/C=C/C1=C[CH2:1][CH:2]([Br:3])O1
broken Br3–H4; formed C1–H4, C2–Br3
energy change -3.3 ± 0.7 kcal/mol   barrier 34.9 ± 0.7 kcal/mol

O=C/[CH:1]=C/c1occ[cH:2]1.[BrH:3]>>O=C[CH:1](/C=C1\OC=C[CH2:2]1)[Br:3]
broken Br3–H4; formed C1–Br3, C2–H4
energy change +3.1 ± 0.7 kcal/mol   barrier 36.1 ± 0.7 kcal/mol

O=C/[CH:2]=[CH:1]/c1ccco1.[BrH:3]>>O=C[CH:2]([CH2:1]c1ccco1)[Br:3]
broken Br3–H4; formed C1–H4, C2–Br3
energy change -12.4 ± 0.7 kcal/mol   barrier 42.9 ± 0.8 kcal/mol

ClC/[CH:1]=C/C=[O:2].[BrH:3]>>ClC[CH:1](/C=C\[OH:2])[Br:3]
broken Br3–H4; formed C1–Br3, O2–H4
energy change -11.9 ± 0.5 kcal/mol   barrier 7.2 ± 0.5 kcal/mol

ClC/C=C/[CH:1]=[O:2].[BrH:3]>>ClC/C=C/[CH:1]([OH:2])[Br:3]
broken Br3–H4; formed C1–Br3, O2–H4
energy change -9.4 ± 0.5 kcal/mol   barrier 16.1 ± 0.5 kcal/mol

O=C/[CH:2]=[CH:1]/CCl.[BrH:3]>>O=C[CH2:2][CH:1](CCl)[Br:3]
broken Br3–H4; formed C1–Br3, C2–H4
energy change -17.4 ± 0.5 kcal/mol   barrier 38.2 ± 0.5 kcal/mol

O=C/[CH:2]=[CH:1]/CCl.[BrH:3]>>O=C[CH:2]([CH2:1]CCl)[Br:3]
broken Br3–H4; formed C1–H4, C2–Br3
energy change -18.5 ± 0.5 kcal/mol   barrier 41.5 ± 0.5 kcal/mol

CC(/C=[CH:1]\C=O)=[O:2].[BrH:3]>>C/C(=C/[CH:1](C=O)[Br:3])[OH:2]
broken Br3–H4; formed C1–Br3, O2–H4
energy change -11.7 ± 0.6 kcal/mol   barrier 7.3 ± 0.6 kcal/mol

CC(=O)/[CH:1]=[CH:2]\C=O.[BrH:3]>>CC(=O)[CH2:1][CH:2](C=O)[Br:3]
broken Br3–H4; formed C1–H4, C2–Br3
energy change -21.8 ± 0.6 kcal/mol   barrier 43.5 ± 0.6 kcal/mol

C(=C/[CH:1]=[O:2])/C[NH2:3].[BrH:4]>>C1=C[CH:1]([OH:2])[NH2+:3]C1.[Br-:4]
broken Br4–H5; formed C1–N3, O2–H5
energy change -23.0 ± 0.5 kcal/mol   barrier -1.5 ± 0.5 kcal/mol

NC/C=C\[CH:1]=[O:2].[BrH:3]>>NC/C=C\[CH:1]([OH:2])[Br:3]
broken Br3–H4; formed C1–Br3, O2–H4
energy change -9.7 ± 0.5 kcal/mol   barrier 15.9 ± 0.5 kcal/mol

NC/[CH:1]=[CH:2]\C=O.[BrH:3]>>NC[CH:1]([CH2:2]C=O)[Br:3]
broken Br3–H4; formed C1–Br3, C2–H4
energy change -21.8 ± 0.5 kcal/mol   barrier 32.3 ± 0.5 kcal/mol

NC/[CH:1]=[CH:2]\C=O.[BrH:3]>>NC[CH2:1][CH:2](C=O)[Br:3]
broken Br3–H4; formed C1–H4, C2–Br3
energy change -20.8 ± 0.5 kcal/mol   barrier 38.0 ± 0.5 kcal/mol